Computed reactions and their energies (gas phase, electronic energies; products apart; closed-shell steps only; ±0.6 kcal/mol)

**CCB(C)OC(S)NN**
  CCB(C)OC([S-])[NH2+]N   ΔE = 14.6 kcal/mol  ([1,3] hydrogen shift)
  CCB(C)O.NNC=S   ΔE = -3.8 kcal/mol
  CCB(C)O/C=N/N.S   ΔE = 10.7 kcal/mol  (loss of hydrogen sulfide)
  CCB(C)OC(=N)S.N   ΔE = -18.4 kcal/mol  (loss of ammonia)

* * *

**C#C[C@H](O)CC[C@H](C)Cl**
  C=C=CO.C=CC(C)Cl   ΔE = 25.5 kcal/mol
  C=C1O[C@@H]1CC[C@H](C)Cl   ΔE = 2.0 kcal/mol
  C#CC=O.CCC(C)Cl   ΔE = 16.7 kcal/mol